Computed reactions and their energies (gas phase, no zero-point energy; products apart; ±0.6 kcal/mol)

Start: C=NCNC(=C)SC
1. C=NCCC(=N)SC; ΔE -12.0 kcal/mol  ([3,3] sigmatropic shift)
2. C=NC[N-]C(=C)[SH+]C; ΔE +53.6 kcal/mol  ([1,3] hydrogen shift)
3. CN1CCC(=S)NC1; ΔE -27.4 kcal/mol

---

Start: CC(O)/N=C(/O)CBr
1. CC(O)NC(=O)CBr; ΔE -17.3 kcal/mol  ([1,3] hydrogen shift)
2. C/C=N/C(O)=C/Br.O; ΔE +18.4 kcal/mol  (loss of water)
3. CC=O.N=C(O)CBr; ΔE +10.7 kcal/mol  (loss of acetaldehyde)

---

Start: NC(O)(F)C(=O)Cl
1. Cl.N=C(O)F.[C-]#[O+]; ΔE +15.6 kcal/mol
2. N.O=C(F)C(=O)Cl; ΔE +14.2 kcal/mol  (loss of ammonia)
3. F.N=C(O)C(=O)Cl; ΔE +11.2 kcal/mol  (loss of hydrogen fluoride)
4. N=C(F)C(=O)Cl.O; ΔE +20.1 kcal/mol  (loss of water)

---

Start: C=CC1(N2N=CN2)CO1
1. C=CC1(/N=N/C=N)CO1; ΔE -22.2 kcal/mol  (ring opening)
2. C#N.C=CC1(N=N)CO1; ΔE -12.9 kcal/mol  (retro-[2+2] cycloaddition)
3. C(/CC1N=NN1)=C1/CO1; ΔE +2.3 kcal/mol  ([3,3] sigmatropic shift)